Calculated reactions (gas phase, no zero-point energy; relative to separate molecules; closed-shell steps only)

**CCC#CC(=O)CN**

| product | barrier (kcal/mol) |
|---|---|
| C=N.CCC=C=C=O | 52.2 ± 0.6 |
| CCC#C/C(O)=C\N | 68.2 ± 0.6 |
| CCC(=C=C=O)CN | 71.5 ± 0.6 |
| NCC(O)=C=C1CC1 | 78.5 ± 0.6 |
| CCC1=CC(=O)CN1 | 81.5 ± 0.6 |

* * *

**N#CC(N)=S.OC1CCNN1**

| product | barrier (kcal/mol) |
|---|---|
| N=C(OC1CCNN1)C(N)=S | 53.1 ± 0.8 |

* * *

**CC(=N)[C@@H]1CC[C@H](C)OC1=O**

| product | barrier (kcal/mol) |
|---|---|
| CC#N.CC1CCC=C(O)O1 | 41.2 ± 0.8 |
| C=C1N[C@@]2(O)O[C@@H](C)CC[C@@H]12 | 61.0 ± 0.8 |
| C/C=C/CC(C(C)=N)C(=O)O | 67.2 ± 0.8 |
| CC(=N)C(C=O)CCC(C)=O | 69.1 ± 0.8 |
| CC(=N)C(=C=O)CCC(C)O | 71.1 ± 0.8 |

* * *

**CCN(C)CC1COC1**

| product | barrier (kcal/mol) |
|---|---|
| C=CCN(C)CC.C=O | 69.0 ± 0.6 |
| C1=COC1.CCN(C)C | 87.3 ± 2.1 |
| C=C(CO)CN(C)CC | 88.2 ± 0.6 |